Calculated reactions, lowest barriers found (gas phase, no zero-point energy; products apart; closed-shell steps only; machine-learned potential)

**OCC[C@@H]1N[C@H]1C(F)F**
  OCC/C=[NH+]\[CH-]C(F)F   energy change 18.8 ± 0.6 kcal/mol   barrier 48.8 ± 0.7 kcal/mol  (ring opening)
  C=C[C@@H]1N[C@H]1C(F)F.O   energy change 11.8 ± 0.6 kcal/mol   barrier 71.2 ± 0.6 kcal/mol  (loss of water)
  NC(/C=C\CO)C(F)F   energy change -11.7 ± 0.6 kcal/mol   barrier 72.1 ± 0.6 kcal/mol
  OCC[C@@H]1N[C@@H](F)[C@H]1F   energy change -0.4 ± 0.6 kcal/mol   barrier 73.9 ± 0.6 kcal/mol
  F.OCCC1N/C1=C/F   energy change 32.6 ± 0.6 kcal/mol   barrier 80.2 ± 0.6 kcal/mol  (loss of hydrogen fluoride)


**Clc1ccc([C@@H]2N[C@@H]2Cc2ccccc2)cc1**
  N=C(CCc1ccccc1)c1ccc(Cl)cc1   energy change -16.8 ± 1.2 kcal/mol   barrier 68.8 ± 2.3 kcal/mol


**C[C@@H]1N[C@H]1C(F)(F)F**
  CCC(=N)C(F)(F)F   energy change -13.8 ± 0.6 kcal/mol   barrier 67.4 ± 2.1 kcal/mol
  C/C=N/CC(F)(F)F   energy change -11.0 ± 0.6 kcal/mol   barrier 72.4 ± 0.6 kcal/mol